Computed reactions, easiest found (electronic energies, gas phase; reactants and products apart; closed-shell steps only; machine-learned potential)

# C[C@@H]1[C@H](C)OO[C@@H]1N

| product | barrier (kcal/mol) | reaction energy (kcal/mol) |
|---|---|---|
| C/C=C(\N)O.CC=O | 48.9 ± 0.6 | -33.9 ± 0.6 |
| C[C@H](OO)[C@@H](C)C=N | 55.6 ± 0.6 | 13.6 ± 0.6 |

# C/C=C(/Cl)SC.CNNC#CN

| product | barrier (kcal/mol) | reaction energy (kcal/mol) |
|---|---|---|
| CNNC(=C=N)[C@@H](C)[C@@H](Cl)SC | 23.9 ± 0.8 | -36.2 ± 0.8 |
| CCC(Cl)(SC)C(=C=N)NNC | 29.2 ± 0.8 | -35.2 ± 0.8 |

# C=C1C[C@@H](C)C[C@H](O)C1=C

| product | barrier (kcal/mol) | reaction energy (kcal/mol) |
|---|---|---|
| C=CCC(O)C(=C)C(=C)C | 63.5 ± 0.4 | 21.2 ± 0.4 |
| C=C1[C@]2(C)C[C@@H](C)C[C@]12O | 76.3 ± 0.4 | 20.8 ± 0.4 |
| C=C1C[C@@H]2C[C@H](O)[C@@]1(C)C2 | 76.7 ± 2.1 | -9.0 ± 0.4 |
| C=C(C=O)C(=C)CC(C)C | 91.0 ± 0.4 | 9.9 ± 0.4 |

# CO/C=C\O.c1ccoc1

| product | barrier (kcal/mol) | reaction energy (kcal/mol) |
|---|---|---|
| CO[C@@H]1[C@H](O)[C@H]2C=C[C@@H]1O2 | 37.4 ± 0.4 | -10.8 ± 0.4 |
| CO/C=C\OC1CC=CO1 | 58.3 ± 0.4 | -0.4 ± 0.4 |
| O/C=C\OCC1C=CCO1 | 70.8 ± 0.4 | -4.8 ± 0.4 |

# COC(C)(C)C(S)NCO

| product | barrier (kcal/mol) | reaction energy (kcal/mol) |
|---|---|---|
| COC(C)(C)C([S-])[NH2+]CO | 30.8 ± 0.7 | 10.1 ± 0.7 |
| COC(C)(C)/C=N/CO.S | 44.0 ± 0.7 | 16.1 ± 0.7 |
| C=O.COC(C)(C)C(N)S | 45.0 ± 0.7 | 16.7 ± 0.7 |
| C=NC(S)C(C)(C)OC.O | 55.9 ± 0.7 | 13.5 ± 0.7 |
| C=C(C)C(S)NCO.CO | 65.7 ± 0.7 | 19.8 ± 0.7 |
| CSC(NCO)C(C)(C)O | 70.6 ± 0.7 | -10.1 ± 0.7 |
| COC(C)C.OCNC=S | 73.3 ± 0.7 | 5.1 ± 0.7 |

# CC(=O)O.O/C=C/CCl

| product | barrier (kcal/mol) | reaction energy (kcal/mol) |
|---|---|---|
| CC(O)(O)C(C=O)CCl | 25.5 ± 0.6 | -7.2 ± 0.6 |
| C=CC=O.CC(=O)O.Cl | 26.1 ± 0.6 | 8.4 ± 0.6 |
| CC(=O)OC(CO)CCl | 45.8 ± 0.6 | -11.9 ± 0.6 |
| CC(O)(O)C(O)/C=C\Cl | 46.3 ± 0.6 | 2.5 ± 0.6 |
| C=C(O)OC(CO)CCl | 54.4 ± 0.6 | 15.8 ± 0.6 |

# C#N.C=C(C)/C=C/O

| product | barrier (kcal/mol) | reaction energy (kcal/mol) |
|---|---|---|
| C=C(C)C(C=N)C=O | 23.1 ± 0.6 | -11.8 ± 0.6 |
| CC1=CC(O)N=CC1 | 25.5 ± 0.6 | -25.0 ± 0.6 |
| CC1=CC(O)C=NC1 | 30.8 ± 0.6 | -20.7 ± 0.6 |
| C=NC(C=O)C(=C)C | 42.5 ± 0.6 | -4.7 ± 0.6 |
| CC(=C=CO)CC=N | 42.7 ± 0.6 | 8.0 ± 0.6 |
| C[C@@]12CC=N[C@@H]1[C@H]2O | 56.8 ± 2.1 | -10.2 ± 0.6 |

# CC(C)(C)/C=C/O.F

| product | barrier (kcal/mol) | reaction energy (kcal/mol) |
|---|---|---|
| CC(C)(C)CC(O)F | 38.0 ± 0.6 | -18.7 ± 0.6 |
| CC(C)(C)C(F)CO | 50.4 ± 0.6 | -12.0 ± 0.6 |
| CC(C)C.O/C=C/F | 103.0 ± 0.6 | 18.0 ± 0.6 |

# C=P.COC(=O)/C=C\O

| product | barrier (kcal/mol) | reaction energy (kcal/mol) |
|---|---|---|
| COC(=O)C(C=O)PC | 19.8 ± 0.6 | -26.4 ± 0.6 |
| COC(=O)/C=C\OPC | 39.2 ± 0.7 | -23.6 ± 0.6 |
| C=PC(O)CC(=O)OC | 46.4 ± 0.6 | -11.6 ± 0.6 |

# C=CC=C.O/C=C/C1CO1

| product | barrier (kcal/mol) | reaction energy (kcal/mol) |
|---|---|---|
| O[C@@H]1CC=CC[C@H]1[C@@H]1CO1 | 25.3 ± 0.4 | -43.1 ± 0.4 |
| C=C[C@@H](C)[C@@H](C=O)[C@H]1CO1 | 27.9 ± 0.4 | -26.9 ± 0.4 |
| C=C[C@@H](C)[C@@H](C=O)[C@@H]1CO1 | 31.5 ± 0.4 | -27.4 ± 0.4 |
| C=C[C@@H]1C[C@@H](O)C=CCO1 | 43.8 ± 0.6 | -36.8 ± 0.4 |

# C#CC/C=C/O.C=CC(=C)C

| product | barrier (kcal/mol) | reaction energy (kcal/mol) |
|---|---|---|
| C#CCC(C=O)C(C)(C)C=C | 26.6 ± 0.5 | -25.9 ± 0.4 |
| C#CC/C=C/OC(C)(C)C=C | 45.6 ± 0.5 | -13.0 ± 0.4 |

# C#CC/C=C/O.C#[N+][O-]

| product | barrier (kcal/mol) | reaction energy (kcal/mol) |
|---|---|---|
| C#CC[C@@H]1C=NO[C@H]1O | 12.1 ± 0.7 | -50.8 ± 0.6 |
| O/C=C/Cc1ccno1 | 13.7 ± 0.7 | -81.1 ± 0.6 |
| O/C=C/Cc1cnoc1 | 15.5 ± 0.7 | -78.0 ± 0.6 |
| C#CC/C=C/O/C=N\O | 29.2 ± 0.6 | -24.2 ± 0.6 |
| C=NOC#CC/C=C/O | 43.8 ± 0.7 | -11.9 ± 0.6 |
| C#CC[C@@H]1O[C@H]1O.C#N | 49.1 ± 0.7 | -41.5 ± 0.6 |
| C#CC/C=C/O.[C-]#[N+]O | 56.3 ± 0.6 | 14.7 ± 0.6 |